Isomers by computed energy, kJ/mol (gas phase, no zero-point energy; best shapes found; from a machine-learned potential, ±2 kJ/mol)

| isomer | energy |
|---|---|
| O=CSCCCCl | 0 |
| O=CC(S)CCCl | 21 |
| O/C=C(\S)CCCl | 38 |
| O[C@H]1S[C@H]1CCCl | 48 |